Lowest calculated barriers found (electronic energies, gas phase; relative to separate molecules; products apart, ions in contact; closed-shell steps only; machine-learned potential)

product, barrier, reaction energy (kcal/mol)

**C#CCCC(=O)[C@H]([O-])[C@H]1CO1**
[CH-]=C1CCC(=O)[C@@H]([C@H]2CO2)O1	17 ± 1	+11 ± 1
C#CC/C=C(\[O-])[C@H](O)[C@H]1CO1	20 ± 1	-10 ± 1
C#CCCC(=O)[C@@H]1O[C@H]1C[O-]	22 ± 1	+8 ± 1
C#CCCC(=O)O[CH-]C1CO1	32 ± 1	+20 ± 1
C#CCC/C([O-])=C(\O)C1CO1	43 ± 1	-2 ± 1

---

**COCCN(C)C**
C=COC.CNC	67 ± 1	+15 ± 1

---

**Cn1[nH]n(F)[nH]s1.S=C=C1SC1S**
Cn1[nH]n(F)n(C(=S)[C@H]2S[C@H]2S)s1	40 ± 1	-45 ± 1

---

**C=C(C)C(Cl)OC(C)(C)F**
C=C(C)OC(Cl)C(=C)C.F	56 ± 1	+23 ± 1
C/C(=C\Cl)CF.CC(C)=O	65 ± 1	+15 ± 1
C/C(=C/Cl)COC(C)(C)F	70 ± 1	+3 ± 1
C=C(C)C(O)Cl.C=C(C)F	71 ± 1	+25 ± 1
CC(=O)F.CC/C(C)=C\Cl	99 ± 1	-1 ± 1

---

**C[Si@H]1C[C@@H]1O.NOC12CN1C2**
C[C@H](O)[Si@@H](C)NOC12CN1C2	39 ± 1	-53 ± 1

---

**CCC(S)(Cl)CC(C)C**
CC[C-](CC(C)C)[SH+]Cl	36 ± 1	+27 ± 1
CCC(=S)CC(C)C.Cl	37 ± 1	+11 ± 1
C/C=C(/S)CC(C)C.Cl	40 ± 1	+14 ± 1
CC/C(S)=C/C(C)C.Cl	41 ± 1	+13 ± 1
CC/C(S)=C\C(C)C.Cl	42 ± 1	+15 ± 1
C/C=C(\Cl)CC(C)C.S	67 ± 2	+17 ± 1
CC/C(Cl)=C/C(C)C.S	67 ± 2	+16 ± 1
CC(C)C.CCC(=S)Cl	80 ± 1	+16 ± 1

---

**COCC(=O)C[O-]**
CO/C=C(\[O-])CO	16 ± 1	-10 ± 1
C[O-].O=C1COC1	39 ± 1	+27 ± 1
COC/C([O-])=C\O	43 ± 1	+3 ± 1
C#C[O-].C=O.CO	55 ± 1	+11 ± 1
COC/C(O)=C\[O-]	60 ± 1	-4 ± 1
[CH2-]OCC(=O)CO	97 ± 1	+32 ± 1

---

**CC(=O)C([O-])C1CC1**
C=C([O-])C(O)C1CC1	17 ± 1	-7 ± 1
CC(=O)C(O)[C-]1CC1	41 ± 1	+26 ± 1
C/C([O-])=C(\O)C1CC1	45 ± 1	+6 ± 1
CC(=O)C1[CH-]CCO1	58 ± 1	+17 ± 1
CC(=O)/C=C/CC[O-]	64 ± 1	+1 ± 1